Calculated reactions (gas phase, electronic energies; relative to separate molecules)

reaction, barrier (kJ/mol)
COC1N=C=C(N)O1 -> COC1N=CC(=N)O1 | 120 ± 2
COC1N=C=C(N)O1 -> COC=O.N#C[C]N | 195 ± 9
C/C=C/CC(=C=S)CN -> C[C@H]1C(=S)[C@]2(CN)C[C@H]12 | 107 ± 3
C/C=C/CC(=C=S)CN -> C=CC(C)SC#CCN | 146 ± 3
C/C=C/CC(=C=S)CN -> C=C[C@H]1C[C@]1(C=S)CN | 276 ± 3
CC1(O)C=C1.S=NC12[NH2+][BH-]1[N+]([S-])=NO2 -> CC1(OSNC23[NH2+][BH-]2[N+]([S-])=NO3)C=C1 | 110 ± 9
C=N[SiH2]C/C=N\OC -> CON1C=C[SiH2]NC1 | 228 ± 2
C=N[SiH2]C/C=N\OC -> C=N[SiH2]CC(=N)OC | 375 ± 2